Easiest reactions found, calculated (gas phase, no zero-point energy; reactants and products apart; closed-shell steps only)

CC(C)C1CS1.OO

| product | barrier (kcal/mol) | reaction energy (kcal/mol) |
|---|---|---|
| CC(C)C(S)COO | 48.3 ± 0.6 | -12.5 ± 0.6 |

---

C=C(C)C1CS1.S

| product | barrier (kcal/mol) | reaction energy (kcal/mol) |
|---|---|---|
| CC(C)(S)C1CS1 | 40.7 ± 0.5 | -22.4 ± 0.5 |
| C[C@@H](CS)[C@H]1CS1 | 55.7 ± 0.5 | -20.0 ± 0.5 |

---

C=CC1CS1.S

| product | barrier (kcal/mol) | reaction energy (kcal/mol) |
|---|---|---|
| C[C@@H](S)[C@@H]1CS1 | 43.5 ± 0.4 | -22.6 ± 0.4 |
| C[C@@H](S)[C@H]1CS1 | 46.7 ± 0.4 | -22.1 ± 0.4 |
| SCCC1CS1 | 50.8 ± 0.5 | -20.8 ± 0.4 |

---

O=C(O)CC1CS1.S

| product | barrier (kcal/mol) | reaction energy (kcal/mol) |
|---|---|---|
| OC(O)(S)CC1CS1 | 41.0 ± 0.6 | 4.9 ± 0.6 |

---

FC(F)(F)C1CS1.S

| product | barrier (kcal/mol) | reaction energy (kcal/mol) |
|---|---|---|
| CC(SS)C(F)(F)F | 62.2 ± 2.1 | -24.4 ± 0.6 |

---

CSC1CS1.S

| product | barrier (kcal/mol) | reaction energy (kcal/mol) |
|---|---|---|
| CSC(S)CS | 36.3 ± 0.4 | -17.9 ± 0.4 |

---

BO.ClC1CS1

| product | barrier (kcal/mol) | reaction energy (kcal/mol) |
|---|---|---|
| OBC1(Cl)CS1.[H][H] | 40.6 ± 0.4 | -4.3 ± 0.4 |
| OBSCCCl | 41.3 ± 0.5 | -50.8 ± 0.4 |
| CC(Cl)SBO | 42.4 ± 0.5 | -51.6 ± 0.4 |
| C1CS1.OBCl | 49.1 ± 0.5 | -39.6 ± 0.4 |

---

BO.c1coc(C2CS2)c1

| product | barrier (kcal/mol) | reaction energy (kcal/mol) |
|---|---|---|
| OB[C@@H]1C=C([C@@H]2CS2)OC1 | 26.6 ± 0.7 | -14.6 ± 0.7 |
| OBSCCc1ccco1 | 32.2 ± 0.8 | -48.6 ± 0.7 |
| OB[C@@H]1C=C[C@@H]([C@@H]2CS2)O1 | 32.9 ± 0.7 | -13.2 ± 0.7 |
| OB[C@@]1([C@H]2CS2)C=CCO1 | 36.3 ± 0.7 | -12.2 ± 0.7 |
| BO[C@@]1([C@@H]2CS2)C=CCO1 | 47.5 ± 0.8 | 0.4 ± 0.7 |
| BO[C@@]1([C@@H]2CS2)CC=CO1 | 50.3 ± 0.7 | -1.0 ± 0.7 |
| BO[C@@H]1C=C[C@@H]([C@@H]2CS2)O1 | 56.6 ± 0.7 | 1.1 ± 0.7 |